Lowest calculated barriers found (gas phase, no zero-point energy; products apart; closed-shell steps only; from a machine-learned potential)

**CB1CC(C)CO1**

| product | reaction energy (kcal/mol) | barrier (kcal/mol) |
|---|---|---|
| C=C(C)COBC | 26.1 ± 0.5 | 66.2 ± 0.5 |
| C[BH-]1CC(C)C=[O+]1 | 41.4 ± 0.5 | 67.3 ± 0.5 |
| C=BOCC(C)C | 48.0 ± 0.5 | 79.4 ± 0.5 |
| C=C(C)CB(C)O | 3.9 ± 0.5 | 81.9 ± 0.5 |
| C/C=C/OB(C)C | 15.8 ± 0.5 | 84.9 ± 2.1 |
| C.CB1C=CCO1 | 16.3 ± 0.5 | 92.9 ± 2.1 |